Addition, calculated reaction energy (gas phase, electronic energies; relative to separate molecules; closed-shell steps only; ±0.04 eV)

reaction energy in eV
NC1(C=S)CC1.N[SiH](N)CO | N[SiH](CO)NSCC1(N)CC1 | -0.32
C=C(C)/N=C/C.S[C@@]1(Cl)[C@@H]2C[C@@H]21 | CC(C)=N[C@@H](C)[C@]12C[C@H]1[C@@]2(S)Cl | -1.15
CC(=O)SC=O.N#C[C@@H]1O[C@@H]1Br | CC(=O)S[C@@H](O)[C@]1(Br)O[C@H]1C#N | -0.73
B=CC#C.C=C(O)C(C)=S | B=C=C=CC(C)(O)C(C)=S | -0.95
C=CC=C=CC.NCPN | C/C=C\C=C/CP(N)CN | -1.77
C/C=C1/CC1Cl.C=NC1NN1 | C[C@@H](CN=C1NN1)[C@@H]1C[C@H]1Cl | -1.45
C=C=C=C=NO.CS/C=C/CO | C=C=C=CN(O)C(/C=C\O)SC | -0.99
C1=CC12CN2.O=C(Cl)C1CO1 | [O-]C(Cl)(C1CO1)[NH+]1CC12C=C2 | +0.02
C[Si](C)(C)C=O.OC1=C(S)CC1 | C[Si](C)(C)[C@@H](O)[C@@]1(O)CC=C1S | -0.82
C=C=NSC=O.F/C=C\CNS | C/C(=N/SC=O)SNC/C=C\F | -1.80
CC(=N)SP.CC(N)CNO | C[C@@H](N)CNO[C@](C)(N)SP | -0.51
C=C(Cl)OCC.O=C1[BH2-][S+]=NC1 | CCOC(C)(Cl)[S+]1[BH2-]C(=O)C=N1 | -1.67
BrC1=CONC1.C=C(S)NCC | CCNC(=S)C[C@@H]1ONC[C@H]1Br | -2.08
C/C(N)=C(\O)P.S=C=C=C=CS | C[C@@](N)(C(=O)P)[C@H](S)C=C=C=S | -1.59
B/C(=C/C)OC.C=N[C@H]1[C@@H]2C[C@@H]21 | C=C/C([BH2-]CN[C@H]1[C@@H]2C[C@@H]21)=[O+]/C | +0.13
C=C(Br)/C=N/N.C[C@@H]1C[Si@H]1F | C[C@]1(C/C(Br)=C\NN)C[Si@H]1F | -0.63
CC(=O)C=C=O.OC1CS[SiH2]1 | CC(=O)CC(=O)OC1CS[SiH2]1 | -1.60
C=CC(N)SC.N=C([SiH3])CO | CS/C(N)=C/CC(N)([SiH3])CO | -1.05